Calculated reaction energies (electronic energies, gas phase; reactants and products apart; closed-shell steps only)

# CNC.O=C1C=C(Br)C(=O)N1
1. CN(C)C1(O)C=C(Br)C(=O)N1; energy change -3.2 ± 0.8 kcal/mol  (addition)


# C=CC(=C)C.O=C1C=C(Cl)C(=O)N1
1. CC1=CC[C@@H]2C(=O)NC(=O)[C@]2(Cl)C1; energy change -47.9 ± 0.9 kcal/mol  ([4+2] cycloaddition)
2. CC1=CC[C@@]2(Cl)C(=O)NC(=O)[C@H]2C1; energy change -45.3 ± 0.9 kcal/mol  ([4+2] cycloaddition)
3. C=CC(C)(C)N1C(=O)C=C(Cl)C1=O; energy change -14.4 ± 0.9 kcal/mol  (addition)
4. C=C(C)CCOC1=NC(=O)C=C1Cl; energy change 6.5 ± 0.9 kcal/mol  (addition)
5. C=C=C(C)CC1(O)C=C(Cl)C(=O)N1; energy change 8.0 ± 0.9 kcal/mol  (addition)
6. C=CC(=C)COC1NC(=O)C=C1Cl; energy change 9.5 ± 0.9 kcal/mol  (addition)


# C#CC1=C(S)NCCC1(C)F
1. C=C=C1C(=S)NCCC1(C)F; energy change -10.8 ± 0.8 kcal/mol  ([1,5] hydrogen shift)
2. C#CC1=C([S-])[NH2+]CCC1(C)F; energy change 20.0 ± 0.8 kcal/mol  ([1,3] hydrogen shift)
3. C#CC1=C(C)CCN=C1S.F; energy change 11.3 ± 0.8 kcal/mol  (loss of hydrogen fluoride)
4. C#CC1=C([SH2+])[N-]CCC1(C)F; energy change 58.7 ± 0.8 kcal/mol  ([1,3] hydrogen shift)
5. C=C=C1C(S)=NCCC1(C)F; energy change -2.5 ± 0.8 kcal/mol  ([1,5] hydrogen shift)


# C#N.CN=C=N
1. CN(C#N)C=N; energy change -17.7 ± 0.4 kcal/mol  (addition)
2. C=NC(=N)C=N; energy change -4.4 ± 0.4 kcal/mol  (addition)
3. C=NC(=N)N=C; energy change -1.1 ± 0.4 kcal/mol  (addition)
4. C=NN(C)C#N; energy change 10.3 ± 0.4 kcal/mol  (addition)
5. CN=C=NC=N; energy change -8.0 ± 0.4 kcal/mol  (addition)


# N=NC1C(NO)=CN1O
1. N#N.ONC1=CN(O)C1; energy change -53.1 ± 0.6 kcal/mol  (loss of nitrogen)
2. N#N.ONC1=C[NH+](O)[CH-]1; energy change -9.9 ± 0.7 kcal/mol  (loss of nitrogen)
3. N=NC1=NC=C1NO.O; energy change 1.5 ± 0.7 kcal/mol  (loss of water)
4. N/N=C/C(=C\N=O)NO; energy change -26.1 ± 0.6 kcal/mol
5. N=NC1/C(=[NH+]/O)CN1[O-]; energy change 25.5 ± 0.7 kcal/mol  ([1,3] hydrogen shift)


# CCOC(=O)C(=O)NOC
1. C=O.CCOC(=O)C(=N)O; energy change -17.0 ± 0.7 kcal/mol  (loss of formaldehyde)
2. C=C.CONC(=O)C(=O)O; energy change 19.4 ± 0.7 kcal/mol  (loss of ethylene)